Computed activation energies (gas phase, no zero-point energy; closed-shell steps only; from a machine-learned potential)

C[C@@]1([CH2:1][CH2:2][F:3])C[C@@H](F)C1>>C[C@@]1([CH:1]=[CH2:2])C[C@@H](F)C1.[FH:3]
broken C1–H4, C2–F3; formed F3–H4
activation energy 2.73 ± 0.03 eV

C[C@@]1(CCF)C[C@@H:2]([F:3])[CH2:1]1>>CC1(CCF)C[CH:2]=[CH:1]1.[FH:3]
broken C1–H4, C2–F3; formed F3–H4
activation energy 2.81 ± 0.03 eV

C[C@]1(CCF)[CH2:1][C@H:2](F)[CH2:3]1>>CC(CCF)([CH3:1])/[CH:3]=[CH:2]/F
broken C1–C2, C3–H4; formed C1–H4
activation energy 3.63 ± 0.09 eV

C[C@@:1]1([CH2:2]CF)C[C@@H](F)[CH2:3]1>>C/[C:1](CC(F)[CH3:3])=[CH:2]\CF
broken C1–C3, C2–H4; formed C3–H4
activation energy 4.14 ± 0.03 eV

FCC[C@@:2]1([CH3:1])C[C@H](F)[CH2:3]1>>FCC[C:2](CC(F)[CH3:3])=[CH2:1]
broken C1–H4, C2–C3; formed C3–H4
activation energy 4.24 ± 0.03 eV


C[C@@H](F)CC[C@@:2](C#N)([O:1]C)[OH:3]>>CC(F)CC[C:2](C#N)=[O:3].C[OH:1]
broken O1–C2, O3–H4; formed O1–H4
activation energy 1.96 ± 0.03 eV

CO[C@](O)(C#N)CC[C@@H:1]([CH3:2])[F:3]>>COC(O)(C#N)CC[CH:1]=[CH2:2].[FH:3]
broken C1–F3, C2–H4; formed F3–H4
activation energy 2.74 ± 0.03 eV

CO[C@](O)(C#[N:1])C[CH2:2][C@@H](C)F>>CO[C@]1(O)[C][NH:1][C@@H:2]([C@@H](C)F)C1
broken C2–H3; formed N1–C2, N1–H3
activation energy 3.88 ± 0.03 eV